Computed reactions, easiest found (gas phase, electronic energies; products apart; machine-learned potential, ±3 kJ/mol)

COC1(Cl)CCN=C1C

| product | barrier (kJ/mol) | reaction energy (kJ/mol) |
|---|---|---|
| COC1=C(C)N=CC1.Cl | 165 | 91 |
| C=O.CC1=C(Cl)CCN1 | 256 | 94 |
| CO[C@H]1C(C)=NC[C@H]1Cl | 258 | 26 |
| CC1=NCC=C1Cl.CO | 304 | 72 |
| C=C1NCCC1(Cl)OC | 316 | 41 |